Loss of acetylene, calculated barrier and reaction energy (electronic energies, gas phase; products apart; closed-shell steps only; from a machine-learned potential, ±0.6 kcal/mol)

(barrier, reaction energy; kcal/mol)
C#CC(N)(Cl)N(C)C | C#C.CN(C)C(=N)Cl | 56.8 | +12.1
C#CC(C)(S)CC | C#C.CCC(C)=S | 83.4 | +20.7
C=COC(=O)C(C)(Cl)OCS | C#C.CC(Cl)(OCS)C(=O)O | 60.8 | +28.7
C=CSCCSC | C#C.CSCCS | 89.9 | +37.7
C#CC(O)(CS)ON | C#C.NOC(=O)CS | 66.4 | +2.1
C#CC(N)(F)CN | C#C.N=C(F)CN | 83.6 | +18.0